Calculated reactions (gas phase, electronic energies; relative to the pair in contact; ±1.1 kcal/mol)

reaction, barrier (kcal/mol)
COC(=O)OCc1ccccc1.O=[N+]=O -> COC(=O)O[N+](=O)[O-].[CH2+]c1ccccc1 | 30.5